Addition, calculated reaction energy (gas phase, electronic energies; relative to the pair in contact; closed-shell steps only)

(reaction energy; kJ/mol)
C[S-].N#CCN=C=N | CS/C([NH-])=N\CC#N | -37 ± 2
CC(C)C1=CC(=O)NC1=O.C[S-] | CSC1C(=O)NC([O-])=C1C(C)C | -16 ± 4
C=C[O-].N=C=NCc1ccc(N)cc1 | C=COC(=N)[N-]Cc1ccc(N)cc1 | -43 ± 4
CC(=O)[O-].CP(C)C1=CC(=O)NC1=O | CC(=O)OC1C(=O)NC([O-])=C1P(C)C | 14 ± 4
CC#CCN=C=N.[F-] | C/C(F)=[C-]/CN=C=N | 24 ± 2
N=C=NCN.[C-]#N | N#C/C([NH-])=N\CN | -17 ± 2
CC#[O+].O=C1C=C(C(=O)O)C(=O)N1 | CC(=O)OC(=[OH+])C1=CC(=O)NC1=O | 8 ± 4
CC(=O)C1=CC(=O)NC1=O.CC(=O)[O-] | CC(=O)OC1(C(C)=O)C=C([O-])NC1=O | 39 ± 4
N=C=NCCN.[CH2-]C#N | N#CC/C([NH-])=N\CCN | -82 ± 3
CC(=O)[O-].CP(C)C1=CC(=O)NC1=O | CC(=O)OC1(P(C)C)C=C([O-])NC1=O | 53 ± 4
N#CCN=C=N.[Cl-] | N#CC/N=C(/[NH-])Cl | 75 ± 2
C#CCN=C=N.O=N[O-] | C#CC/N=C(/[NH-])ON=O | 59 ± 3
CC#CC1=CC(=O)NC1=O.O=[N+]=O | C=C=C(C1=CC(=O)NC1=O)[N+](=O)O | -74 ± 4
C[Si](C)(C)CN=C=N.[BH4-] | [BH3-]N/C=N/C[Si](C)(C)C | -128 ± 3
CC(=O)[O-].COC1=CC(=O)NC1=O | COC1=C([O-])NC(=O)C1OC(C)=O | 85 ± 4
CC(=O)NCN=C=N.CC(=O)[O-] | CC(=O)NC/N=C(\[NH-])OC(C)=O | 73 ± 4
C#CCC1=CC(=O)NC1=O.CC(=O)[O-] | CC(=O)O/C=[C-]/CC1=CC(=O)NC1=O | 90 ± 4
CN(C)C1=CC(=O)NC1=O.O=[N+]=O | C=[N+](C)C1=C(O[N+](=O)[O-])NC(=O)C1 | -16 ± 4
COCCN=C=N.[C-]#N | COCCN(C#N)[C-]=N | 115 ± 3
CN=C=N.[C-]#N | C/N=[C-]/NC#N | 93 ± 2
CN=C=N.O=N[O-] | C=NC(=N)N([O-])O | 138 ± 2
CC#[O+].COCC1=CC(=O)NC1=O | C=C=[O+][C@@H]1C(=O)NC(=O)[C@H]1COC | 162 ± 4
O=C1C=CC(=O)N1.O=P([O-])(O)O | O=C1CC(OP(=O)([O-])O)C(=O)N1 | 0 ± 4
CC(=O)CN=C=N.[C-]#N | C[C-](CN=C=N)OC#N | 185 ± 3
CSC1=CC(=O)NC1=O.[Cl-] | C[S+](Cl)C1=C([O-])N=C([O-])C1 | 104 ± 3